Lowest calculated barriers found (gas phase, no zero-point energy; products apart; machine-learned potential)

**C=C(F)C(C)(OC)C(C)C**

| product | reaction energy (eV) | barrier (eV) | kind |
|---|---|---|---|
| C/C(F)=C(/C)C(C)C.C=O | 0.33 ± 0.03 | 2.05 ± 0.03 | loss of formaldehyde |
| C/C(F)=C(\C)C(C)C.C=O | 0.33 ± 0.03 | 2.07 ± 0.03 | loss of formaldehyde |
| C=C(F)C(=C)C(C)C.CO | 0.62 ± 0.03 | 2.98 ± 0.03 | loss of methanol |
| C=C(F)C(C)=C(C)C.CO | 0.63 ± 0.03 | 3.13 ± 0.03 | loss of methanol |
| CO[C@@]1(C(C)C)C[C@]1(C)F | 0.31 ± 0.03 | 3.66 ± 0.09 |  |